Loss of water, calculated barrier and reaction energy (electronic energies, gas phase; products apart, ions in contact; closed-shell steps only)

barrier, reaction energy in kJ/mol
CC(C)(C[OH2+])CC(=O)O → CC1(C)COC(=[OH+])C1.O: 51 ± 2, -50 ± 2
CC(C)(C[OH2+])C1CC1 → CC[C+](C)C1CC1.O: 68 ± 1, -57 ± 1
CS(=O)C(C)(C)C[OH2+] → C[C+](C)CS(C)=O.O: 70 ± 2, -50 ± 2
C=CCC(C)(C)C[OH2+] → C=CC[C+](C)CC.O: 94 ± 1, 24 ± 1
CC(C)C[OH2+] → C[C+](C)C.O: 96 ± 1, -19 ± 1
OC1(S)COC=C(Br)S1 → O.S=C1COC=C(Br)S1: 153 ± 3, 24 ± 3
C#CC(O)NS → C#C/C=N/S.O: 245 ± 2, 30 ± 2
CC(=C=O)[C@@H](C)[C@@](N)(O)CO → CC(=C=O)C(C)C(=N)CO.O: 251 ± 3, 50 ± 3
C=NCC(=C)N(O)C(C)C → C=NCC(=C)N=C(C)C.O: 269 ± 3, -123 ± 3
C=C(C)/C(CO)=C(\Cl)CC → C=C(C)C(=C)/C(Cl)=C/C.O: 280 ± 3, 37 ± 3
C[C@H](C#N)[C@@H](C)C(=N)O → C[C@H](C#N)[C@@H](C)C#N.O: 281 ± 3, 39 ± 3
C=C(C)C(O)(CBr)CC(=S)S → C=C(C)/C(=C/Br)CC(=S)S.O: 297 ± 3, 46 ± 3
C/C=C(\C)[C@@](O)(C=O)[C@H](C)Br → C/C=C(C)/C(C=O)=C(\C)Br.O: 311 ± 3, 73 ± 3
CSCCC(C)(O)Br → C=C(Br)CCSC.O: 337 ± 2, 90 ± 2
C/C=C(/CO)COC → C=CC(=C)COC.O: 359 ± 1, 44 ± 1